Easiest reactions found, calculated (electronic energies, gas phase; relative to separate molecules; products apart, ions in contact; closed-shell steps only)

reaction, reaction energy, barrier (kcal/mol)
CN(CN)C/C=C\O>>C=N.CNC/C=C\O  20 ± 1  61 ± 1
CN(CN)C/C=C\O>>CN1CCC(O)NC1  -12 ± 1  67 ± 1
CN(CN)C/C=C\O>>CN1CNC(CO)C1  -5 ± 1  70 ± 1
CC=C=C1NC1Cl>>C/C=C1/C(=N)C1Cl  -11 ± 1  34 ± 2
CC=C=C1NC1Cl>>C/C=C1\C(=N)C1Cl  -11 ± 1  34 ± 2
CC=C=C1NC1Cl>>CC=C=C(Cl)C=N  -29 ± 1  45 ± 2
CC=C=C1NC1Cl>>CC=C=C1C=N1.Cl  24 ± 1  51 ± 1
CC=C=C1NC1Cl>>C=CC#CC(N)Cl  -24 ± 1  56 ± 1
CC=C=C1NC1Cl>>C/C=C1\[C@@H]2[C@@H](Cl)N12  1 ± 1  64 ± 1
C=C(C)[C@@](C)(N)[C@@H](C)N>>CC(C)=C(C)N.CC=N  15 ± 1  52 ± 1
C=C(C)[C@@](C)(N)[C@@H](C)N>>C[C@@H](N)[C@]1(C)NC1(C)C  7 ± 1  75 ± 1
B/C=C(\O)Cl.C=C(C)C(C)=N>>B/C=C(\[O-])Cl.C=C(C)C(C)=[NH2+]  -3 ± 1  -2 ± 1
B/C=C(\O)Cl.C=C(C)C(C)=N>>BC(C(=O)Cl)C(C)(C)C(C)=N  -27 ± 1  25 ± 1
B/C=C(\O)Cl.C=C(C)C(C)=N>>BCC(O)(Cl)CC(=C)C(C)=N  -17 ± 1  38 ± 1
N#C[C@@H]1C[C@@H]2N[C@]12N(Cl)Cl>>N#CC1CC=[NH+]/C1=N\Cl.[Cl-]  -8 ± 2  27 ± 2
N#C[C@@H]1C[C@@H]2N[C@]12N(Cl)Cl>>N#C[C@@H]1C[C@@H](Cl)N/C1=N/Cl  -75 ± 1  28 ± 2
N#C[C@@H]1C[C@@H]2N[C@]12N(Cl)Cl>>N=C=CCC1N=C1N(Cl)Cl  28 ± 1  56 ± 1
N#C[C@@H]1C[C@@H]2N[C@]12N(Cl)Cl>>N#C[C@@H]1CC=N[C@]1(Cl)NCl  -63 ± 1  62 ± 1
N#C[C@@H]1C[C@@H]2N[C@]12N(Cl)Cl>>N#C[C@@H]1CC=N[C@H]1N(Cl)Cl  -35 ± 1  70 ± 1
N#C[C@@H]1C[C@@H]2N[C@]12N(Cl)Cl>>N#C[C@@H]1C=C[C@@]1(N)N(Cl)Cl  -13 ± 1  73 ± 1
OCC1=CCC=C=C1>>C#C/C=C(\C=C)CO  -12 ± 1  27 ± 1
OCC1=CCC=C=C1>>OCC1=CC#CCC1  13 ± 1  52 ± 1
OCC1=CCC=C=C1>>C1=CC=CCC=1.C=O  20 ± 1  75 ± 1
OCC1=CCC=C=C1>>O/C=C1/[C@H]2C=CC[C@@H]12  -23 ± 1  84 ± 1